Loss of ammonia, calculated (gas phase, no zero-point energy; products apart; closed-shell steps only; from a machine-learned potential, ±0.6 kcal/mol)

(barrier, reaction energy; kcal/mol)
C[C@@](N)(O)C[C@@](C)(Br)NN>>CC(=O)CC(C)(Br)NN.N  40.7  7.5
CC(N)/C(=C\CN)CN>>C/C=C(/C=C\N)CN.N  48.5  3.3
CN(PC=N)C(C)(N)NO>>C/C(=N/O)N(C)PC=N.N  53.0  1.0
CSC(C)NC(N)N>>CSC(C)/N=C/N.N  55.3  5.2
CC(N)(N)CCl>>CC(=N)CCl.N  57.9  13.9
CSC(C)NC(N)N>>CSC(C)/N=C\N.N  61.8  5.4
C[SiH](N)C(=N)N>>C[SiH](N)C#N.N  63.4  -1.4
CC(N)SC(C)(C)S>>C=CSC(C)(C)S.N  71.6  17.5
C=N[Si@@](C)(C#N)[C@H](C)N>>C=C[Si](C)(C#N)N=C.N  72.0  14.4
C[C@@]1(N)C[C@@H](S)N[C@@]1(C)N=O>>C=C1C[C@@H](S)N[C@@]1(C)N=O.N  75.6  14.7
CC(N)(N)CCl>>C=C(N)CCl.N  76.5  16.7
C=C1C[C@@H](N)[C@](C)(N)[C@@H](Cl)O1>>C=C1C[C@@H](N)C(=C)[C@@H](Cl)O1.N  77.4  19.1